Calculated reactions, lowest barriers found (electronic energies, gas phase; reactants and products apart; closed-shell steps only; from a machine-learned potential)

reaction, barrier, reaction energy (kJ/mol)
NC1(CF)N=CC1=O>>N/C(CF)=N/C=C=O,100 ± 2,-25 ± 2
NC1(CF)N=CC1=O>>F.N=C1CN=CC1=O,184 ± 2,-53 ± 2
NC1(CF)N=CC1=O>>N=CC(=O)C(=N)CF,264 ± 2,-43 ± 2
ClC1=CC(Cl)N=N1>>ClC1=NN=C(Cl)C1,117 ± 2,-46 ± 2
ClC1=CC(Cl)N=N1>>Clc1cc(Cl)[nH]n1,118 ± 2,-123 ± 2
ClC1=CC(Cl)N=N1>>ClC1=NN=CC1Cl,148 ± 2,-18 ± 2
ClC1=CC(Cl)N=N1>>Clc1ccn(Cl)n1,154 ± 2,0 ± 2
ClC1=CC(Cl)N=N1>>ClC1(Cl)C=CN=N1,242 ± 9,13 ± 2
CSCC(C)C(=[NH2+])[BH-](C)S>>CSCC(C)C1([NH3+])S[BH-]1C,136 ± 3,55 ± 3
CSCC(C)C(=[NH2+])[BH-](C)S>>CSCC(C)C(=N)[BH-](C)[SH2+],243 ± 3,99 ± 3
CSCC(C)C(=[NH2+])[BH-](C)S>>C/C=C(/N)CSC.CBS,260 ± 3,56 ± 3
CSCC(C)C(=[NH2+])[BH-](C)S>>CSC/C(C)=C(/[NH3+])[BH-](C)S,329 ± 3,78 ± 3
CNN(C)C=S.S/C=C1\C[SiH2]1>>CNN(C)[C@H](S)[C@@]1(C=S)C[SiH2]1,127 ± 3,-57 ± 3
[BH3-]O/C(C)=[S+]\C>>BOC(C)SC,69 ± 2,-111 ± 2
[BH3-]O/C(C)=[S+]\C>>BOC(=C)SC.[H][H],134 ± 2,48 ± 2
[BH3-]O/C(C)=[S+]\C>>BOC(C)=S.C,241 ± 2,-54 ± 2
[BH3-]O/C(C)=[S+]\C>>[BH3-][O+](C)C(C)=S,265 ± 2,96 ± 2
C=C1CNC1(N)CCC>>CCC[C@]12NC[C@@]1(C)N2,344 ± 3,45 ± 3
CCC#COC=N>>C#N.CCC=C=O,100 ± 2,-86 ± 2
CON1OC=C1C.NC1=NOC(Cl)=N1>>CON1OCC1(C)Nc1noc(Cl)n1,188 ± 4,-99 ± 4
CON1OC=C1C.NC1=NOC(Cl)=N1>>CON1OC(N2OC(Cl)N=C2N)=C1C,275 ± 4,-4 ± 4
CC1=C(C)C(C(=N)N)=COC1>>C=C(C)/C(C)=C(\C=O)C(=N)N,116 ± 3,18 ± 3
CC1=C(C)C(C(=N)N)=COC1>>CC1=COCC(C(=N)N)=C1C,210 ± 3,-1 ± 3
CC1=C(C)C(C(=N)N)=COC1>>C=C1C2=COC[C@]1(C)N[C@@H]2N,487 ± 3,204 ± 3
CC(F)CC1=CC1>>C/C=C/C1=CC1.F,247 ± 2,45 ± 2
CC(F)CC1=CC1>>C=C1CC1.C=CF,251 ± 2,68 ± 2
CC(F)CC1=CC1>>CC#CCC(C)F,259 ± 9,-95 ± 2
CC1=CC(F)C=C1>>CC1=CCC(F)=C1,134 ± 2,-17 ± 2
CC1=CC(F)C=C1>>CC1=CC=C(F)C1,138 ± 2,-14 ± 2
CC1=CC(F)C=C1>>CC1=CC=CC1F,226 ± 2,0 ± 2
COCC1C=[NH+]C(C#N)=C1>>C=[O+]CC1C=C(C#N)NC1,139 ± 3,130 ± 3
COCC1C=[NH+]C(C#N)=C1>>C[OH+]CC1C=NC(C#N)=C1,197 ± 3,122 ± 3
COCC1C=[NH+]C(C#N)=C1>>N#CC1=[NH+][C@H]2COC[C@H]2C1,215 ± 3,-68 ± 3
COCC1C=[NH+]C(C#N)=C1>>COCC1C=NC(C#[NH+])=C1,285 ± 3,79 ± 3